Calculated start, saddle point and product (gas phase, electronic energies; ±0.6 kcal/mol)

C=C(C=C(C)C)CN=O → C=C(C)/C=C(\C)CN=O ([1,5] hydrogen shift)

Reactant (Å):
C 1.31 1.15 -0.95
C 0.46 0.12 -1.06
C 0.12 -0.78 0.05
C -0.25 -0.43 1.30
C -0.55 -1.48 2.32
C -0.41 0.98 1.77
C -0.22 -0.20 -2.37
N 0.60 0.26 -3.51
O 0.08 1.15 -4.14
H 1.54 1.79 -1.78
H 1.81 1.34 -0.01
H 0.14 -1.84 -0.19
H -0.42 -2.48 1.93
H -1.58 -1.38 2.68
H 0.10 -1.36 3.19
H 0.40 1.27 2.44
H -1.34 1.08 2.34
H -0.43 1.69 0.95
H -1.21 0.25 -2.43
H -0.30 -1.28 -2.48

Transition state (Å), 36.8 kcal/mol above it:
C 0.50 1.48 -0.62
C 0.39 0.10 -0.91
C 0.27 -0.86 0.10
C -0.12 -0.50 1.39
C -0.90 -1.49 2.21
C -0.04 0.84 1.83
C 0.07 -0.31 -2.32
N 1.20 0.10 -3.21
O 0.89 0.93 -4.03
H 0.21 2.16 -1.42
H 1.36 1.83 -0.08
H 0.15 -1.89 -0.20
H -1.10 -2.41 1.66
H -1.86 -1.06 2.51
H -0.37 -1.74 3.13
H 0.93 1.31 1.88
H -0.68 1.11 2.66
H -0.23 1.48 0.58
H -0.84 0.17 -2.69
H 0.00 -1.39 -2.41

Product (Å), at -1.1 kcal/mol:
C -0.06 1.64 -0.69
C 0.03 0.16 -0.91
C -0.00 -0.77 0.05
C -0.12 -0.56 1.50
C -1.13 -1.42 2.20
C 0.65 0.31 2.16
C 0.17 -0.26 -2.35
N 1.56 0.09 -2.78
O 1.60 1.08 -3.48
H -0.78 2.08 -1.38
H 0.90 2.13 -0.89
H 0.01 -1.81 -0.26
H -0.92 -2.48 2.02
H -2.14 -1.22 1.83
H -1.11 -1.25 3.28
H 1.41 0.89 1.66
H 0.56 0.44 3.23
H -0.35 1.88 0.33
H -0.53 0.25 -3.00
H 0.10 -1.34 -2.44

Changing bonds at start, saddle and product (Å; atoms numbered as listed): C6–H18 1.09, 1.41, 2.61; C1–H18 2.63, 1.41, 1.09